Substituent effects on [R]C1CO1 with silane, calculated (gas phase, electronic energies; relative to separate molecules; closed-shell steps only; lowest routes found)

R = allyl: C=CCC1CO1.[SiH4] → C=CCC(C)O[SiH3]

R,barrier / kJ/mol,reaction energy / kJ/mol
carboxymethyl,223 ± 2,-281 ± 2
cyclobutyl,232 ± 2,-276 ± 2
methoxy,232 ± 2,-291 ± 2
2-thienyl,233 ± 3,-280 ± 3
allyl,233 ± 2,-277 ± 2
H,234 ± 1,-281 ± 1
vinyl,235 ± 2,-273 ± 2
4-chlorophenyl,237 ± 3,-273 ± 3
acetyl,238 ± 3,-278 ± 2
trifluoromethyl,239 ± 2,-287 ± 2
oxiranyl,241 ± 2,-281 ± 2
propynyl,241 ± 2,-278 ± 2